Computed activation energies (electronic energies, gas phase; from a machine-learned potential, ±0.9 kcal/mol)

Reactions of CCC1N=C=C(O)ON1CS

| product | barrier (kcal/mol) |
|---|---|
| CC/C=N/CS.N#CC(=O)O | 2.9 |
| CC[C@H]1N=C[C@@]2(O)ON1CS2 | 24.1 |